Hydrogen transfer between molecules, calculated (gas phase, no zero-point energy; relative to separate molecules; products in contact; machine-learned potential)

barrier, reaction energy in kJ/mol
NCCl.O=[O+][O-]>>[NH2+]=CCl.[O-]OO  99 ± 9  +59 ± 9
CC1C=NC1.O=C1NN2CN12>>CC1C=[NH+]C1.[O-]C1=NN2CN12  81 ± 3  +75 ± 3
C=C(N)C=S.S[C@@]12C[C@@H](C1)P2>>CC(=[NH2+])C=S.[S-][C@@]12C[C@@H](C1)P2  104 ± 9  +79 ± 9
NCCCl.O=[O+][O-]>>[NH2+]=CCCl.[O-]OO  74 ± 9  +30 ± 9
CC(=O)NCCl.O=[O+][O-]>>CC(=O)/[NH+]=C/Cl.[O-]OO  102 ± 9  +52 ± 9